Easiest reactions found, calculated (gas phase, electronic energies; reactants and products apart; closed-shell steps only; machine-learned potential)

# C/C=C(\C)C1COCC1(C)C
  C=C(/C(C)=C/C)C(C)(C)CO   barrier 83.3 ± 0.5 kcal/mol   reaction energy 8.7 ± 0.5 kcal/mol

---

# C1=CCNNC=1.OC1=CCC=C1
  OC1(C2=CNNCC2)C=CC=C1   barrier 24.0 ± 0.8 kcal/mol   reaction energy -55.2 ± 0.8 kcal/mol
  OC1=CCC(N2CC=C=CN2)C1   barrier 68.6 ± 0.9 kcal/mol   reaction energy -15.9 ± 0.9 kcal/mol

---

# COCC[C@@](C)(S)[C@@H](C)S
  C=C(CCOC)C(C)S.S   barrier 63.3 ± 0.7 kcal/mol   reaction energy 19.9 ± 0.7 kcal/mol
  CCS.COCCC(C)=S   barrier 73.1 ± 0.7 kcal/mol   reaction energy 17.7 ± 0.7 kcal/mol
  CC(=S)C(C)S.CCOC   barrier 78.3 ± 0.7 kcal/mol   reaction energy 16.4 ± 0.7 kcal/mol
  C.COCCC(=S)C(C)S   barrier 85.9 ± 2.2 kcal/mol   reaction energy 14.1 ± 0.7 kcal/mol
  C.COCCC(C)(S)C=S   barrier 90.1 ± 2.1 kcal/mol   reaction energy 19.0 ± 0.7 kcal/mol

---

# CCC1(C)CCC(=N)S1
  C=C(CC)CCC(N)=S   barrier 61.9 ± 0.6 kcal/mol   reaction energy 11.1 ± 0.6 kcal/mol
  C/C=C(\C)CCC(N)=S   barrier 63.7 ± 0.6 kcal/mol   reaction energy 10.4 ± 0.6 kcal/mol
  C=C(CC)CCC(=N)S   barrier 65.7 ± 0.6 kcal/mol   reaction energy 23.4 ± 0.6 kcal/mol
  CCC(C)(S)CCC#N   barrier 68.2 ± 0.6 kcal/mol   reaction energy 6.9 ± 0.6 kcal/mol
  CC/C(C)=C/CC(=N)S   barrier 70.0 ± 2.1 kcal/mol   reaction energy 20.5 ± 0.6 kcal/mol
  CCC(C)(S)CC=C=N   barrier 76.6 ± 0.6 kcal/mol   reaction energy 32.9 ± 0.6 kcal/mol
  CC/C(C)=C/CC(N)=S   barrier 79.7 ± 2.1 kcal/mol   reaction energy 9.9 ± 0.6 kcal/mol
  C[C@]12CC[C@](N)(CC1)S2   barrier 92.4 ± 0.7 kcal/mol   reaction energy -1.8 ± 0.6 kcal/mol
  CCC(C)(CC)SC#N   barrier 100.4 ± 0.7 kcal/mol   reaction energy 9.3 ± 0.6 kcal/mol

---

# Fc1cnc(Cl)[nH]1.O=CONCO
  OCNOC(O)n1c(F)cnc1Cl   barrier 39.7 ± 1.0 kcal/mol   reaction energy -1.3 ± 0.9 kcal/mol
  O=CONCO[C@@]1(F)C=N[C@H](Cl)N1   barrier 54.9 ± 0.9 kcal/mol   reaction energy -5.5 ± 0.9 kcal/mol
  O=CON(CO)[C@@]1(F)C=N[C@H](Cl)N1   barrier 58.3 ± 0.9 kcal/mol   reaction energy -8.0 ± 0.9 kcal/mol

---

# O=C(F)C1(CS)COC1
  F.O=C1SCC12COC2   barrier 46.2 ± 0.6 kcal/mol   reaction energy 13.5 ± 0.6 kcal/mol
  C=C(CS)C(=O)F.C=O   barrier 50.1 ± 0.6 kcal/mol   reaction energy 7.5 ± 0.6 kcal/mol
  OC1(F)SCC12COC2   barrier 52.4 ± 0.6 kcal/mol   reaction energy 15.9 ± 0.6 kcal/mol
  CO/C=C(\CS)C(=O)F   barrier 72.0 ± 2.1 kcal/mol   reaction energy -7.4 ± 0.6 kcal/mol
  C=C(CS)COC(=O)F   barrier 81.9 ± 0.6 kcal/mol   reaction energy -14.4 ± 0.6 kcal/mol
  C=S.O=C(F)C1COC1   barrier 87.5 ± 0.6 kcal/mol   reaction energy 29.2 ± 0.6 kcal/mol
  FC1(CS)COC1.[C-]#[O+]   barrier 89.7 ± 0.6 kcal/mol   reaction energy 15.7 ± 0.6 kcal/mol

---

# FC1=C=C(Br)C=CC1
  Fc1cccc(Br)c1   barrier 32.6 ± 0.6 kcal/mol   reaction energy -72.8 ± 0.6 kcal/mol
  C=C/C=C(/Br)C#CF   barrier 38.5 ± 0.6 kcal/mol   reaction energy 10.9 ± 0.6 kcal/mol
  FC1=C2C(Br)=CC2C1   barrier 53.7 ± 0.6 kcal/mol   reaction energy 27.7 ± 0.6 kcal/mol

---

# BC(=C)CC=C.C#CON1NN1
  BC(=C)/C=C/C/C=C/ON1NN1   barrier 32.3 ± 0.8 kcal/mol   reaction energy -51.2 ± 0.8 kcal/mol